Computed reactions, easiest found (gas phase, no zero-point energy; relative to the pair in contact; from a machine-learned potential, ±0.7 kcal/mol)

**C=[N+]([O-])O.O=CC=[N+]([O-])[O-]**
- O=CC(CN(O)O)=[N+]([O-])[O-]: Ea = 28.3 kcal/mol, ΔE -11.2 kcal/mol